Calculated start, saddle point and product (electronic energies, gas phase; machine-learned potential, ±3 kJ/mol)

CCC(C)(C#CSN=O)CO → C=O.CCC(C)=C=CSN=O (loss of formaldehyde)

22
reactant, positions in Å
C 0.9 0.8 -2.2
C 1.3 0.7 -0.7
C 0.5 -0.4 0.1
C 0.7 -1.8 -0.5
C -1.0 -0.1 -0.0
C -2.1 0.2 0.0
S -3.8 0.5 0.1
N -3.8 1.1 1.9
O -4.9 1.4 2.3
C 0.9 -0.4 1.6
O 0.6 0.8 2.2
H 1.1 -0.1 -2.7
H -0.1 1.1 -2.3
H 1.5 1.6 -2.6
H 1.2 1.6 -0.2
H 2.3 0.4 -0.6
H 0.2 -2.6 0.1
H 1.8 -2.0 -0.4
H 0.4 -1.9 -1.5
H 1.9 -0.5 1.6
H 0.4 -1.2 2.1
H -0.3 1.0 2.2

22
transition state, 192 kJ/mol above the reactant
C 0.9 0.7 -2.5
C 1.2 0.5 -1.0
C 0.4 -0.5 -0.2
C 0.8 -1.9 -0.5
C -0.9 -0.1 0.0
C -1.8 0.5 0.7
S -3.4 1.1 0.6
N -3.5 1.4 2.4
O -4.6 1.9 2.7
C 0.8 -0.2 1.7
O 0.1 0.6 2.4
H 1.0 -0.3 -3.0
H -0.2 1.0 -2.6
H 1.5 1.4 -2.9
H 1.1 1.5 -0.5
H 2.3 0.3 -0.9
H 0.1 -2.6 0.1
H 1.8 -2.1 -0.1
H 0.8 -2.2 -1.5
H 1.8 0.1 1.4
H 0.7 -1.3 2.0
H -1.0 0.6 1.8

22
product, 66 kJ/mol relative to the reactant
C 0.8 0.6 -2.7
C 1.1 0.6 -1.2
C 0.3 -0.4 -0.5
C 0.5 -1.8 -0.7
C -0.7 0.1 0.3
C -1.6 0.5 1.1
S -3.2 0.8 0.6
N -3.8 1.4 2.3
O -4.9 1.7 2.3
C 1.4 -0.3 2.5
O 0.8 0.4 3.3
H 1.0 -0.3 -3.2
H -0.2 0.9 -2.9
H 1.5 1.3 -3.3
H 1.0 1.6 -0.8
H 2.2 0.3 -1.1
H -0.2 -2.4 -0.1
H 1.5 -2.1 -0.4
H 0.4 -2.1 -1.7
H 2.2 -0.0 1.9
H 1.0 -1.4 2.5
H -1.4 0.7 2.2

Changing bonds at start, saddle and product (Å; atoms numbered as listed): C3–C10 1.54, 2.05, 3.22; O11–H22 0.96, 1.28, 2.54; C6–H22 2.91, 1.31, 1.09